Easiest calculated reactions found for [N-]=[N+]=CC(F)(F)F, by partner (electronic energies, gas phase; reactants and products apart; machine-learned potential, ±0.6 kcal/mol)

| partner | products | barrier (kcal/mol) | reaction energy (kcal/mol) |
|---|---|---|---|
| 1-methoxybutadiene | CO/C=C\[C@H]1C[C@@H](C(F)(F)F)N=N1 | 13.9 | -36.6 |
| phosphine | FC(F)(F)C1N=N[PH3]1 | 22.7 | 17.7 |
| hydrazine | N#N.N[NH2+][CH-]C(F)(F)F | 24.7 | -22.2 |
| aniline | NC1=CC=C[C@H]2N=N[C@H](C(F)(F)F)[C@@H]12 | 25.0 | -8.8 |
| borane | [BH2-]=N/[NH+]=C\C(F)(F)F | 27.4 | -34.9 |
| ammonia | N#N.[NH3+][CH-]C(F)(F)F | 28.0 | -3.5 |